Calculated reactions (electronic energies, gas phase; relative to the pair in contact; machine-learned potential)

{
  "reactant": "O=C=NCCF.O=[N+]=O",
  "reactions_kcal_mol": [
    {
      "product": "N#[O+].[O+]#CN([O-])CCF",
      "barrier": 30.4,
      "error": 0.6,
      "type": "substitution at oxygen"
    },
    {
      "product": "O=NO.[O+]#C/N=C/CF",
      "barrier": 43.8,
      "error": 0.7,
      "type": "hydrogen transfer between molecules"
    },
    {
      "product": "C/C=N\\C#[O+].O=[N+]([O-])F",
      "barrier": 52.0,
      "error": 0.6
    }
  ]
}

{
  "reactant": "CC#CCN=C=O.O=[N+]=O",
  "reactions_kcal_mol": [
    {
      "product": "CC(=C=CN=C=O)[N+](=O)O",
      "barrier": 4.9,
      "error": 0.7,
      "type": "addition"
    },
    {
      "product": "CC#CCN([O-])C#[O+].N#[O+]",
      "barrier": 23.1,
      "error": 0.7,
      "type": "substitution at oxygen"
    },
    {
      "product": "CC#C/C=N/C#[O+].O=NO",
      "barrier": 26.7,
      "error": 2.1,
      "type": "hydrogen transfer between molecules"
    }
  ]
}

{
  "reactant": "O=C=NCC1CC1.O=[N+]=O",
  "reactions_kcal_mol": [
    {
      "product": "N#[O+].[O+]#CN([O-])CC1CC1",
      "barrier": 20.9,
      "error": 0.7,
      "type": "substitution at oxygen"
    }
  ]
}